Lowest calculated barriers found (electronic energies, gas phase; products apart; closed-shell steps only; from a machine-learned potential, ±0.5 kcal/mol)

C=C(C)C(N)COC
- COCC1NC1(C)C: Ea = 77.6 kcal/mol   reaction energy 8.8 kcal/mol
- C=C(C)/C=C/OC.N: Ea = 78.7 kcal/mol   reaction energy 8.4 kcal/mol
- CC1(C)COCC1N: Ea = 92.7 kcal/mol   reaction energy -17.7 kcal/mol
- C=C(C)C=N.COC: Ea = 105.2 kcal/mol   reaction energy 17.8 kcal/mol

* * *

CN=C(C=O)C=O
- C=N/C(C=O)=C\O: Ea = 31.9 kcal/mol   reaction energy -6.7 kcal/mol
- C=[NH+]/C(C=O)=C/[O-]: Ea = 54.0 kcal/mol   reaction energy 2.8 kcal/mol
- CN[C]C=O.[C-]#[O+]: Ea = 54.5 kcal/mol   reaction energy 29.1 kcal/mol
- C=NC(=C=O)C=O.[H][H]: Ea = 62.5 kcal/mol   reaction energy 29.6 kcal/mol
- CN1[C@H]2O[C@]21C=O: Ea = 66.3 kcal/mol   reaction energy 64.0 kcal/mol
- C=NC1(C=O)CO1: Ea = 67.1 kcal/mol   reaction energy 18.1 kcal/mol
- C/N=C/C=O.[C-]#[O+]: Ea = 78.8 kcal/mol   reaction energy -4.1 kcal/mol